[R]C(C)=O with vinyl alcohol (addition): computed barriers against R (gas phase, no zero-point energy; relative to separate molecules; lowest routes found; ±0.4 kcal/mol)

R = trimethylsilyl: C=CO.CC(=O)[Si](C)(C)C → CC(O)(CC=O)[Si](C)(C)C

R,barrier relative to R = H / kcal/mol,reaction energy / kcal/mol
trifluoromethoxy,+6.6,-11.3
chloromethyl,+0.8,-22.2
2-furyl,+3.7,-17.9
oxiranyl,+0.6,-21.8
vinyl,+1.5,-18.7
carboxymethyl,+3.5,-22.6
trimethylsilyl,-1.0,-22.7
H,0.0,-24.7
difluoromethyl,-1.4,-26.1
propargyl,+2.0,-21.2
(R = H: 15.4 kcal/mol)